Lowest calculated barriers found (gas phase, no zero-point energy; products apart)

{
  "reactant": "C=C(C#N)C(C)C(Cl)=C=S",
  "reactions_kcal_mol": [
    {
      "product": "C[C@H]1[C@]2(C#N)CC(=S)[C@]12Cl",
      "barrier": 23.4,
      "reaction_energy": 2.3,
      "error": 0.7
    },
    {
      "product": "C[C@@H]1[C@]2(C#N)CC(=S)[C@]12Cl",
      "barrier": 23.7,
      "reaction_energy": 3.2,
      "error": 0.7
    },
    {
      "product": "C/C=C(/C#N)CSC#CCl",
      "barrier": 38.0,
      "reaction_energy": 17.2,
      "error": 0.7,
      "type": "[3,3] sigmatropic shift"
    },
    {
      "product": "C=C=C=NC(=S)/C(Cl)=C/C",
      "barrier": 60.7,
      "reaction_energy": 31.9,
      "error": 0.7,
      "type": "[3,3] sigmatropic shift"
    },
    {
      "product": "C=C=C=NC(=S)/C(Cl)=C\\C",
      "barrier": 61.9,
      "reaction_energy": 36.6,
      "error": 0.7,
      "type": "[3,3] sigmatropic shift"
    },
    {
      "product": "C=C(C#N)C(C)=C=C=S.Cl",
      "barrier": 70.0,
      "reaction_energy": 17.8,
      "error": 2.1,
      "type": "loss of hydrogen chloride"
    }
  ]
}


{
  "reactant": "CC(O)CC/C(=C\\O)C(S)S",
  "reactions_kcal_mol": [
    {
      "product": "CC(O)CC/C(C=S)=C\\O.S",
      "barrier": 44.5,
      "reaction_energy": 10.8,
      "error": 0.8,
      "type": "loss of hydrogen sulfide"
    },
    {
      "product": "CC(O)CC/C=C\\O.S=CS",
      "barrier": 50.8,
      "reaction_energy": 20.2,
      "error": 0.8
    },
    {
      "product": "C[C@@H](O)CC[C@@H](C=O)C(S)S",
      "barrier": 70.0,
      "reaction_energy": -2.6,
      "error": 0.8,
      "type": "[1,3] hydrogen shift"
    },
    {
      "product": "C=C(C=O)C(S)S.CC(C)O",
      "barrier": 71.6,
      "reaction_energy": 15.8,
      "error": 0.8
    },
    {
      "product": "C/C=C/C/C(=C\\O)C(S)S.O",
      "barrier": 76.0,
      "reaction_energy": 15.4,
      "error": 0.8,
      "type": "loss of water"
    },
    {
      "product": "CC/C(=C\\O)C(S)S.CC=O",
      "barrier": 95.1,
      "reaction_energy": 17.0,
      "error": 0.8,
      "type": "loss of acetaldehyde"
    }
  ]
}


{
  "reactant": "C/C(=C\\C(=O)O)C(C)N",
  "reactions_kcal_mol": [
    {
      "product": "C=C(C=C(O)O)C(C)N",
      "barrier": 42.8,
      "reaction_energy": 17.2,
      "error": 0.6,
      "type": "[1,5] hydrogen shift"
    },
    {
      "product": "C=C(C=C=O)C(C)N.O",
      "barrier": 64.5,
      "reaction_energy": 34.8,
      "error": 0.6,
      "type": "loss of water"
    },
    {
      "product": "C=C(C)C(C)N.O=C=O",
      "barrier": 68.8,
      "reaction_energy": -2.6,
      "error": 0.6,
      "type": "loss of carbon dioxide"
    },
    {
      "product": "C/C=C\\C(=O)O.CC=N",
      "barrier": 108.0,
      "reaction_energy": 20.8,
      "error": 0.6
    }
  ]
}


{
  "reactant": "C=C=CO[SiH2]S",
  "reactions_kcal_mol": [
    {
      "product": "C=C/C=[O+]\\[SiH2][S-]",
      "barrier": 22.9,
      "reaction_energy": 5.8,
      "error": 0.5,
      "type": "[1,5] hydrogen shift"
    },
    {
      "product": "C=C(C=O)[SiH2]S",
      "barrier": 32.6,
      "reaction_energy": -3.4,
      "error": 0.5,
      "type": "[1,3] shift of a group"
    },
    {
      "product": "CC1=CO[SiH2]S1",
      "barrier": 50.8,
      "reaction_energy": -32.8,
      "error": 0.4
    }
  ]
}


{
  "reactant": "C=C(Cl)C(=C)P1CC(C)CS1",
  "reactions_kcal_mol": [
    {
      "product": "CC1CSP(C2=C(Cl)CC2)C1",
      "barrier": 39.7,
      "reaction_energy": 2.5,
      "error": 0.8,
      "type": "ring closure (ring of 4)"
    },
    {
      "product": "C/C(Cl)=C1\\CC2(C)CSP1C2",
      "barrier": 60.5,
      "reaction_energy": -23.4,
      "error": 2.1
    },
    {
      "product": "C=C(C)C.C=C(Cl)C(=C)P=S",
      "barrier": 69.3,
      "reaction_energy": 33.6,
      "error": 0.8
    },
    {
      "product": "C=C1P2C[C@@](C)(CS2)[C@@]1(C)Cl",
      "barrier": 90.1,
      "reaction_energy": -20.6,
      "error": 0.8
    }
  ]
}


{
  "reactant": "C/C=N/C(=C\\N)C(=S)N=O",
  "reactions_kcal_mol": [
    {
      "product": "CC/N=C(\\C=N)C(=S)N=O",
      "barrier": 44.4,
      "reaction_energy": 18.6,
      "error": 0.7,
      "type": "[1,5] hydrogen shift"
    },
    {
      "product": "C[C@@H]1N=C(C(=S)N=O)[C@@H]1N",
      "barrier": 58.5,
      "reaction_energy": 22.5,
      "error": 2.1,
      "type": "ring closure (ring of 4)"
    }
  ]
}